Computed reactions and their energies (gas phase, no zero-point energy; products apart; ±3 kJ/mol)

reaction, reaction energy (kJ/mol)
C[C@H]1C[C@H](Cl)N(CCP)[C@@H]1C -> C[C@H]1C=CN(CCP)[C@@H]1C.Cl | 88
C[C@H]1C[C@H](Cl)N(CCP)[C@@H]1C -> CC[C@@H](C)C[C@H](Cl)/N=C\CP | 63
C[C@H]1C[C@H](Cl)N(CCP)[C@@H]1C -> C=C[C@@H](C)N(CCP)[C@H](C)Cl | 104